Isomers, calculated energies in eV (gas phase, no zero-point energy; best shapes found)

| isomer | energy |
|---|---|
| CSC1=CC(ON=O)C(=N)O1 | 0.00 |
| CS(=O)c1ccc(NN=O)o1 | 0.24 ± 0.04 |
| CSc1ccc(N[N+](=O)[O-])o1 | 0.36 ± 0.03 |
| CSc1ccc(O[N+](=N)[O-])o1 | 1.01 ± 0.03 |

| isomer | energy |
|---|---|
| O[C@H]1NO[C@@H]2NCN(O)[C@H]12 | 0.00 |
| NO[C@@H]1NCN(O)[C@@H]1C=O | 0.45 ± 0.03 |
| NO[C@@H]1NCN2O[C@@H](O)[C@H]12 | 0.77 ± 0.03 |

| isomer | energy |
|---|---|
| C=C(C)c1ccc(CC(C)=O)o1 | 0.00 |
| C=C(C)C1C=CC2(CC(=O)C2)O1 | 1.25 ± 0.02 |
| CC(=O)CC1=CC2CC(C)=C2O1 | 1.87 ± 0.02 |

| isomer | energy |
|---|---|
| COC(=O)CSC | 0.00 |
| CO/C(O)=C/SC | 0.94 ± 0.02 |
| COC1(O)CSC1 | 0.96 ± 0.02 |
| CO/C(O)=C\SC | 1.19 ± 0.02 |

| isomer | energy |
|---|---|
| COC1=CC(Cl)CC1 | 0.00 |
| CCC=C=C(Cl)OC | 1.72 ± 0.02 |
| CCC(C#CCl)OC | 1.96 ± 0.02 |

| isomer | energy |
|---|---|
| C[Si](C)(C)COC(=O)Cc1ccco1 | 0.00 |
| C=C=CC(=O)CC(=O)OC[Si](C)(C)C | 1.11 ± 0.04 |
| C[Si](C)(C)COC(=O)CC=C=CC=O | 1.30 ± 0.04 |

| isomer | energy |
|---|---|
| CC(C)C(F)C=N | 0.00 |
| CC(C)/C(F)=C/N | 0.02 ± 0.02 |
| CC(C)=C(N)CF | 0.07 ± 0.02 |
| CC1(C)[C@H](F)[C@@H]1N | 0.67 ± 0.02 |

| isomer | energy |
|---|---|
| CCSC/C(N)=C(/C)S | 0.00 |
| CCSCC(N)C(C)=S | 0.05 ± 0.03 |
| C=C(S)C(N)CSCC | 0.22 ± 0.03 |

| isomer | energy |
|---|---|
| NC1C=CC(=S)O1 | 0.00 |
| NC(=O)/C=C\C=S | 0.01 ± 0.02 |
| Nc1ccc(S)o1 | 0.10 ± 0.02 |
| N=C1C=CC(S)O1 | 0.20 ± 0.02 |
| N/C(O)=C/C=C=S | 1.06 ± 0.02 |

| isomer | energy |
|---|---|
| COP(=O)(OC)c1ccc(ON=O)o1 | 0.00 |
| COP(=O)(OC)c1ccc([N+](=O)[O-])o1 | 0.20 ± 0.04 |
| COP([O-])(OC)=C1C=C=C([N+](=O)O)O1 | 2.76 ± 0.04 |